Addition, calculated (gas phase, no zero-point energy; relative to separate molecules; closed-shell steps only; from a machine-learned potential, ±0.8 kcal/mol)

(reaction energy; kcal/mol)
C=NC(=S)SN.C=NC(C)(N)F → CC(N)(F)/N=C/C/N=C(\S)SN: -21
O=C=CC=S.O[C@H]1O[C@@H]1Cl → O=C(CC=S)O[C@H]1O[C@@H]1Cl: -26
C#CC(=O)C=C.OCCC1[BH2-][NH2+]1 → C=CC(=O)C(=C)OCCC1[BH2-][NH2+]1: -33
C#C[SiH2]N.N=NC1=CCN1 → C=C([SiH2]N)N1CC=C1N=N: -26